Calculated reaction path (gas phase, no zero-point energy; ±2 kJ/mol)

C=CN1C=CC=CC1 → C=C/C=C\C=N\C=C (ring opening)

Reactant (Å):
C -0.19 -1.90 0.42
C -0.73 -2.11 -0.78
C -0.88 -1.02 -1.73
C -0.52 0.22 -1.34
N -0.01 0.50 -0.09
C 0.34 -0.56 0.85
C 0.33 1.79 0.25
C 0.96 2.17 1.37
H -0.09 -2.70 1.14
H -1.08 -3.09 -1.05
H -1.28 -1.18 -2.71
H -0.63 1.08 -1.98
H 1.43 -0.59 0.97
H -0.06 -0.29 1.83
H 0.05 2.52 -0.50
H 1.16 3.21 1.53
H 1.27 1.47 2.13

Transition state (Å), 152 kJ/mol above it:
C -0.24 -1.94 0.56
C -0.61 -2.10 -0.78
C -0.40 -1.08 -1.71
C -0.20 0.26 -1.30
N 0.35 0.66 -0.18
C 0.80 -1.07 0.83
C 0.06 1.96 0.27
C 0.45 2.40 1.47
H -0.84 -2.37 1.35
H -1.22 -2.94 -1.09
H -0.74 -1.22 -2.72
H -0.67 1.02 -1.93
H 1.64 -1.06 0.16
H 1.00 -0.76 1.85
H -0.49 2.60 -0.41
H 0.21 3.41 1.77
H 0.98 1.76 2.16

Product (Å), at 85 kJ/mol:
C -0.32 -2.30 0.79
C -0.68 -2.12 -0.61
C -0.75 -1.04 -1.41
C -0.50 0.37 -1.17
N 0.25 0.86 -0.25
C 0.46 -1.54 1.57
C 0.33 2.26 -0.20
C 1.08 2.88 0.71
H -0.73 -3.21 1.23
H -1.02 -3.04 -1.08
H -1.13 -1.23 -2.41
H -1.00 1.04 -1.88
H 0.92 -0.65 1.20
H 0.63 -1.84 2.60
H -0.25 2.82 -0.94
H 1.13 3.96 0.73
H 1.65 2.31 1.43

Bond lengths, start to saddle to product (Å; atoms in order): N5-C6 1.46, 2.06, 3.02


OC[C@@H]1NC[C@@H](Cl)S1 → OC/C=N/CC(S)Cl

Reactant (Å):
O -0.63 1.71 -2.40
C 0.30 1.49 -1.36
C -0.29 0.66 -0.23
N 0.67 0.43 0.82
C 0.19 -0.70 1.59
C -0.24 -1.83 0.62
Cl -1.47 -2.87 1.39
S -0.83 -1.00 -0.87
H -0.76 0.88 -2.87
H 1.21 1.00 -1.72
H 0.56 2.47 -0.97
H -1.17 1.16 0.18
H 1.56 0.20 0.40
H -0.69 -0.40 2.15
H 0.95 -1.05 2.28
H 0.58 -2.49 0.37

Transition state (Å), 150 kJ/mol above it:
O -1.09 1.43 -1.84
C -0.20 1.96 -0.90
C -0.22 1.00 0.25
N 0.80 0.29 0.56
C 0.66 -1.03 1.18
C -0.10 -1.93 0.19
Cl -1.89 -1.84 0.68
S 0.18 -1.55 -1.52
H -0.85 0.49 -1.97
H 0.82 2.05 -1.28
H -0.56 2.94 -0.59
H -1.16 0.79 0.75
H 1.60 0.38 -0.05
H 0.14 -0.93 2.13
H 1.66 -1.41 1.34
H 0.15 -2.96 0.42

Product (Å), at 55 kJ/mol:
O -2.02 2.41 -0.50
C -0.62 2.27 -0.34
C -0.30 1.03 0.44
N 0.56 0.19 0.02
C 0.78 -0.99 0.82
C 0.55 -2.25 -0.02
Cl -1.20 -2.35 -0.45
S 1.63 -2.35 -1.45
H -2.34 1.69 -1.05
H -0.10 2.24 -1.29
H -0.30 3.15 0.21
H -0.86 0.88 1.37
H 1.49 -1.06 -1.78
H 0.12 -1.03 1.69
H 1.82 -1.00 1.14
H 0.75 -3.13 0.58

Bond lengths, start to saddle to product (Å; atoms in order): C3-S8 1.86, 3.13, 4.33; N4-H13 1.01, 1.01, 2.39; S8-H13 2.96, 2.80, 1.34


C[Si@@H](S)[C@@]1(C)CCO[C@@H]1Cl → CC1=COCC1.C[SiH](S)Cl

Reactant (Å):
C -0.02 -2.82 -0.55
Si 0.85 -1.42 0.30
S 2.74 -1.24 -0.69
C -0.16 0.17 0.19
C -1.49 -0.06 0.92
C 0.56 1.39 0.82
C 0.05 2.52 -0.05
O 0.09 1.96 -1.37
C -0.29 0.63 -1.29
Cl -1.97 0.42 -1.95
H 0.59 -3.73 -0.52
H -0.21 -2.57 -1.60
H -0.98 -3.03 -0.08
H 1.07 -1.70 1.74
H 3.25 -0.35 0.17
H -2.09 0.85 0.94
H -2.09 -0.84 0.45
H -1.29 -0.36 1.95
H 1.64 1.33 0.72
H 0.30 1.50 1.87
H 0.68 3.40 -0.06
H -0.97 2.81 0.20
H 0.32 0.07 -1.99

Transition state (Å), 138 kJ/mol above it:
C -0.11 -2.86 -0.05
Si 0.90 -1.35 0.22
S 2.50 -1.19 -1.20
C -0.10 0.28 0.14
C -1.60 0.01 0.45
C 0.45 1.41 1.04
C 0.14 2.66 0.25
O 0.18 2.18 -1.15
C 0.05 0.91 -1.18
Cl -1.45 -0.97 -2.72
H 0.52 -3.75 0.05
H -0.55 -2.83 -1.05
H -0.92 -2.93 0.68
H 1.52 -1.31 1.57
H 3.40 -0.84 -0.28
H -2.17 0.95 0.46
H -2.03 -0.64 -0.30
H -1.67 -0.43 1.45
H 1.53 1.31 1.18
H -0.02 1.41 2.02
H 0.87 3.45 0.31
H -0.87 3.05 0.40
H 0.03 0.41 -2.15

Product (Å), at -40 kJ/mol:
C 1.09 -3.18 0.13
Si 1.34 -1.73 -1.01
S 3.16 -1.82 -2.11
C -1.28 1.07 0.19
C -2.39 0.07 0.27
C -0.52 1.58 1.39
C 0.32 2.69 0.74
O 0.35 2.41 -0.67
C -0.71 1.57 -0.90
Cl -0.17 -1.75 -2.40
H 1.95 -3.84 0.11
H 0.21 -3.75 -0.16
H 0.95 -2.83 1.16
H 1.30 -0.45 -0.30
H 3.81 -1.05 -1.23
H -3.23 0.45 0.85
H -2.75 -0.19 -0.72
H -2.05 -0.85 0.76
H 0.10 0.79 1.82
H -1.16 1.97 2.18
H 1.35 2.74 1.09
H -0.15 3.66 0.87
H -0.92 1.37 -1.94

Changing bonds at start, saddle and product (Å; atoms numbered as listed): Si2-C4 1.89, 1.92, 4.02; C9-Cl10 1.82, 2.86, 3.68; Si2-Cl10 4.05, 3.79, 2.05